Computed reactant, transition state and product (gas phase, no zero-point energy; ±0.7 kcal/mol)

FC(F)(F)CSSCCc1ccccc1 → F.FC(F)=CSSCCc1ccccc1 (loss of hydrogen fluoride)

Reactant (Å):
C 0.06 2.16 3.16
S -0.22 1.98 1.38
S 1.43 1.00 0.72
C 0.99 -0.76 0.83
C -0.62 1.11 4.00
F -0.42 1.35 5.30
F -1.94 1.09 3.80
F -0.16 -0.12 3.75
C -0.27 -1.15 0.07
C -0.18 -0.91 -1.41
C 0.60 -1.74 -2.21
C 0.73 -1.50 -3.57
C 0.08 -0.42 -4.16
C -0.70 0.42 -3.37
C -0.82 0.18 -2.00
H 1.12 2.14 3.36
H -0.35 3.13 3.46
H 1.87 -1.25 0.38
H 0.93 -1.05 1.87
H -0.45 -2.22 0.26
H -1.12 -0.61 0.49
H 1.10 -2.59 -1.77
H 1.33 -2.16 -4.18
H 0.17 -0.23 -5.22
H -1.21 1.26 -3.81
H -1.43 0.83 -1.39

Transition state (Å), 73.8 kcal/mol above it:
C -0.08 2.05 3.18
S -0.28 2.14 1.42
S 1.37 1.20 0.68
C 0.97 -0.56 0.83
C -0.54 0.91 3.87
F -0.02 0.52 4.97
F -1.95 1.99 4.62
F -1.28 0.00 3.34
C -0.25 -1.01 0.04
C -0.07 -0.87 -1.45
C 0.83 -1.70 -2.13
C 1.03 -1.57 -3.49
C 0.32 -0.61 -4.21
C -0.58 0.22 -3.55
C -0.77 0.09 -2.18
H 0.81 2.48 3.61
H -1.15 2.52 3.82
H 1.87 -1.06 0.47
H 0.86 -0.81 1.89
H -0.45 -2.06 0.29
H -1.12 -0.44 0.36
H 1.38 -2.46 -1.58
H 1.73 -2.22 -4.00
H 0.47 -0.51 -5.28
H -1.13 0.97 -4.10
H -1.47 0.73 -1.67

Product (Å), at 29.3 kcal/mol:
C -0.07 1.69 3.23
S -0.43 1.88 1.52
S 1.29 1.22 0.66
C 1.12 -0.58 0.78
C -0.65 0.73 3.96
F -0.42 0.56 5.24
F -2.49 3.49 4.36
F -1.52 -0.14 3.53
C -0.06 -1.16 -0.01
C 0.08 -0.98 -1.49
C 0.90 -1.82 -2.23
C 1.06 -1.64 -3.60
C 0.39 -0.60 -4.25
C -0.44 0.24 -3.52
C -0.59 0.06 -2.15
H 0.66 2.32 3.71
H -1.77 3.03 4.02
H 2.07 -0.96 0.39
H 1.05 -0.85 1.83
H -0.11 -2.23 0.23
H -0.98 -0.71 0.35
H 1.42 -2.63 -1.74
H 1.71 -2.30 -4.16
H 0.51 -0.46 -5.31
H -0.96 1.04 -4.02
H -1.24 0.71 -1.59

Bond lengths, start to saddle to product (Å; atoms in order): C1–H17 1.09, 1.34, 2.30; C5–F7 1.33, 1.92, 3.34; F7–H17 2.61, 1.25, 0.92


CC(=O)CSSCCC#N → CC(=O)C=S.N#CCCS

Reactant (Å):
C 1.81 0.83 -0.09
S 1.76 -0.40 -1.41
S 1.25 -2.13 -0.47
C -0.51 -2.37 -0.84
C 0.59 1.73 0.06
C 0.77 2.87 1.03
O -0.44 1.55 -0.55
C -1.44 -1.47 -0.04
C -2.84 -1.84 -0.27
N -3.93 -2.17 -0.48
H 2.69 1.45 -0.27
H 1.98 0.32 0.86
H -0.66 -2.23 -1.91
H -0.68 -3.42 -0.60
H 1.21 2.52 1.96
H -0.20 3.33 1.23
H 1.44 3.61 0.60
H -1.30 -0.43 -0.32
H -1.23 -1.56 1.03

Transition state (Å), 58.4 kcal/mol above it:
C 1.75 0.79 -0.21
S 1.74 -0.25 -1.59
S 1.25 -1.99 -0.43
C -0.52 -2.30 -0.65
C 0.65 1.70 0.00
C 0.90 2.81 1.00
O -0.44 1.61 -0.56
C -1.43 -1.22 -0.07
C -2.82 -1.56 -0.33
N -3.91 -1.88 -0.55
H 2.73 1.05 0.17
H 1.31 -0.81 0.46
H -0.66 -2.40 -1.73
H -0.71 -3.27 -0.20
H 1.64 2.53 1.76
H -0.03 3.09 1.47
H 1.29 3.67 0.46
H -1.20 -0.24 -0.51
H -1.28 -1.14 1.01

Product (Å), at 27.8 kcal/mol:
C 1.85 1.51 -0.61
S 1.77 0.27 -1.63
S 1.16 -2.81 0.00
C -0.60 -2.84 -0.44
C 0.63 2.14 0.03
C 0.89 3.39 0.82
O -0.47 1.64 -0.08
C -1.31 -1.52 -0.12
C -2.72 -1.59 -0.51
N -3.83 -1.68 -0.84
H 2.81 1.94 -0.33
H 0.98 -2.65 1.32
H -0.62 -3.03 -1.51
H -1.09 -3.67 0.05
H 1.58 3.18 1.64
H -0.04 3.78 1.21
H 1.38 4.14 0.19
H -0.83 -0.69 -0.63
H -1.26 -1.31 0.95

Changing bonds at start, saddle and product (Å; atoms numbered as listed): C1–H12 1.09, 1.78, 4.66; S2–S3 2.03, 2.14, 3.54; S3–H12 2.87, 1.48, 1.34


C[C@@](N)(CCl)[C@H](N)F → CC(N)(C=N)CCl.F (loss of hydrogen fluoride)

Reactant (Å):
C -1.42 0.11 0.95
C -0.20 0.21 0.04
N -0.52 0.47 -1.36
C 0.76 1.29 0.53
Cl -0.00 2.91 0.53
C 0.57 -1.12 0.08
N 1.72 -1.09 -0.72
F -0.34 -2.12 -0.35
H -1.97 1.05 0.94
H -1.13 -0.11 1.97
H -2.08 -0.68 0.59
H -0.88 1.41 -1.46
H -1.24 -0.17 -1.66
H 1.63 1.36 -0.12
H 1.08 1.09 1.55
H 0.82 -1.39 1.10
H 2.19 -1.98 -0.75
H 1.48 -0.78 -1.65

Transition state (Å), 44.2 kcal/mol above it:
C -1.36 0.10 0.81
C -0.09 0.37 0.01
N -0.32 0.66 -1.40
C 0.75 1.49 0.63
Cl -0.13 3.04 0.64
C 0.75 -0.87 0.12
N 1.31 -1.38 -0.92
F 0.12 -3.03 0.34
H -2.02 0.96 0.75
H -1.13 -0.10 1.86
H -1.86 -0.78 0.42
H -0.55 1.64 -1.51
H -1.13 0.14 -1.72
H 1.66 1.65 0.05
H 1.00 1.26 1.66
H 0.91 -1.36 1.06
H 1.46 -2.39 -0.79
H 1.11 -0.95 -1.82

Product (Å), at 5.9 kcal/mol:
C -1.56 0.31 0.83
C -0.26 0.44 0.03
N -0.46 0.75 -1.38
C 0.67 1.48 0.63
Cl -0.05 3.12 0.62
C 0.50 -0.88 0.14
N 1.06 -1.48 -0.83
F 2.29 -3.73 -0.28
H -2.10 1.25 0.80
H -1.35 0.06 1.87
H -2.18 -0.47 0.41
H -0.64 1.74 -1.49
H -1.27 0.26 -1.74
H 1.59 1.54 0.05
H 0.90 1.25 1.67
H 0.57 -1.32 1.13
H 1.86 -2.93 -0.55
H 0.92 -0.94 -1.69

Changing bonds at start, saddle and product (Å; atoms numbered as listed): C6–F8 1.42, 2.26, 3.40; N7–H17 1.01, 1.03, 1.68; F8–H17 2.57, 1.87, 0.95